Computed reactions, easiest found (gas phase, no zero-point energy; relative to separate molecules; products apart, ions in contact; closed-shell steps only; machine-learned potential)

C=NC(C)(F)C#CC
  C#N.CC=C=C(C)F   Ea = 46.2 ± 0.6 kcal/mol, ΔE 8.1 ± 0.6 kcal/mol
  C=C=C=C(C)N=C.F   Ea = 58.0 ± 0.6 kcal/mol, ΔE 22.8 ± 0.6 kcal/mol
  C=C=C1N(C)C1(C)F   Ea = 63.2 ± 0.6 kcal/mol, ΔE 25.6 ± 0.6 kcal/mol
  CC1(F)C#CCCN1   Ea = 63.5 ± 0.6 kcal/mol, ΔE 19.1 ± 0.6 kcal/mol
  CC1=NCC(C)=C1F   Ea = 69.6 ± 0.6 kcal/mol, ΔE -38.0 ± 0.6 kcal/mol

---

O=C(F)O/C=C\C(O)O
  O.O=C/C=C\OC(=O)F   Ea = 46.6 ± 0.6 kcal/mol, ΔE 7.5 ± 0.6 kcal/mol
  O=CC=C(O)O.O=CF   Ea = 52.6 ± 0.6 kcal/mol, ΔE -3.0 ± 0.6 kcal/mol
  C=COC(=O)F.O=CO   Ea = 74.3 ± 0.6 kcal/mol, ΔE -0.7 ± 0.6 kcal/mol

---

[BH3-]O/C(OCc1ccc(C(F)(F)F)cc1)=[O+]\C
  BOC(=O)OCc1ccc(C(F)(F)F)cc1.C   Ea = 50.9 ± 1.2 kcal/mol, ΔE -37.6 ± 1.2 kcal/mol

---

O=C([O-])CCl
  O=C1CO1.[Cl-]   Ea = 23.6 ± 0.4 kcal/mol, ΔE 22.4 ± 0.4 kcal/mol
  [O-]/C(O)=C\Cl   Ea = 50.0 ± 0.3 kcal/mol, ΔE 24.2 ± 0.4 kcal/mol
  C=O.[C-]#[O+].[Cl-]   Ea = 72.6 ± 0.3 kcal/mol, ΔE 15.8 ± 0.4 kcal/mol

---

CB[C@@](F)(OC)[C@@H](S)OCF
  CO[C@@](C)(BF)[C@@H](S)OCF   Ea = 5.5 ± 0.8 kcal/mol, ΔE -35.7 ± 0.8 kcal/mol
  CO[C@H](S)[C@](F)(OC)B(C)F   Ea = 20.4 ± 0.8 kcal/mol, ΔE -47.9 ± 0.8 kcal/mol

---

C#COC(C)=S.NNC1CCO1
  C#CO[C@@](C)([S-])[NH2+]N[C@@H]1CCO1   Ea = 14.5 ± 0.9 kcal/mol, ΔE 3.9 ± 0.8 kcal/mol

---

N#CCl.O=C1C=NOC1
  N=C(Cl)Oc1cnoc1   Ea = 29.6 ± 0.7 kcal/mol, ΔE -22.6 ± 0.6 kcal/mol
  N=C(Cl)OC1=C=NOC1   Ea = 58.0 ± 0.7 kcal/mol, ΔE 51.8 ± 0.7 kcal/mol
  O=C1CON=CC(Cl)=N1   Ea = 63.0 ± 0.6 kcal/mol, ΔE -10.8 ± 0.6 kcal/mol

---

C[C@@H](O)[C@H]1CCN1
  C=CC(C)O.C=N   Ea = 59.7 ± 2.1 kcal/mol, ΔE 17.5 ± 0.5 kcal/mol
  C=C.CC(O)C=N   Ea = 66.8 ± 2.1 kcal/mol, ΔE 12.1 ± 0.5 kcal/mol
  C/C=C1\CCN1.O   Ea = 79.9 ± 0.5 kcal/mol, ΔE 12.2 ± 0.5 kcal/mol
  C[C@@H]1CCN[C@H]1O   Ea = 94.1 ± 0.5 kcal/mol, ΔE -21.1 ± 0.5 kcal/mol
  C1CNC1.CC=O   Ea = 94.7 ± 0.5 kcal/mol, ΔE 19.5 ± 0.5 kcal/mol

---

C=C(C(C)=N)N(C)OC#N
  C/N=C(\CN=C=O)C(C)=N   Ea = 5.7 ± 0.7 kcal/mol, ΔE -63.5 ± 0.7 kcal/mol
  C=NC(=C)C(C)=N.N=C=O   Ea = 22.2 ± 0.7 kcal/mol, ΔE -47.5 ± 0.7 kcal/mol
  CC(=N)/C(CC#N)=[N+](\C)[O-]   Ea = 32.7 ± 0.7 kcal/mol, ΔE -22.8 ± 0.7 kcal/mol

---

NC1CN([SiH3])N(S)C1=O
  NC1C[NH+]([SiH3])N([S-])C1=O   Ea = 32.4 ± 0.6 kcal/mol, ΔE 23.7 ± 0.6 kcal/mol
  NC1CNN(S[SiH3])C1=O   Ea = 34.0 ± 0.6 kcal/mol, ΔE -5.1 ± 0.6 kcal/mol
  NC1CN[SiH2]O/C1=N\S   Ea = 58.4 ± 0.6 kcal/mol, ΔE -54.7 ± 0.6 kcal/mol
  O[C@@]12N[C@@H]1CN([SiH3])N2S   Ea = 64.6 ± 0.6 kcal/mol, ΔE 34.9 ± 0.6 kcal/mol
  NC(CN=[SiH2])/C(O)=N/S   Ea = 70.2 ± 0.7 kcal/mol, ΔE 14.2 ± 0.6 kcal/mol
  CN([SiH3])N(S)C(=O)C=N   Ea = 105.7 ± 0.7 kcal/mol, ΔE 13.5 ± 0.6 kcal/mol

---

C/N=N/C(C)Br
  Br.C=C/N=N/C   Ea = 56.5 ± 2.0 kcal/mol, ΔE 19.8 ± 0.5 kcal/mol
  C=NNC(C)Br   Ea = 66.4 ± 0.4 kcal/mol, ΔE -2.8 ± 0.4 kcal/mol
  CN/N=C(\C)Br   Ea = 66.5 ± 0.4 kcal/mol, ΔE 0.7 ± 0.4 kcal/mol
  CN/N=C(/C)Br   Ea = 67.9 ± 0.4 kcal/mol, ΔE -6.2 ± 0.4 kcal/mol
  C/N=N/CCBr   Ea = 75.0 ± 0.4 kcal/mol, ΔE 1.8 ± 0.4 kcal/mol

---

C/N=C1\OC(Cl)C=C1O
  CNC(=O)C(=O)/C=C/Cl   Ea = 39.8 ± 0.6 kcal/mol, ΔE -8.6 ± 0.6 kcal/mol
  C/N=C1\OC(Cl)CC1=O   Ea = 77.8 ± 0.6 kcal/mol, ΔE 1.8 ± 0.6 kcal/mol
  CNc1oc(Cl)cc1O   Ea = 97.3 ± 0.6 kcal/mol, ΔE 10.3 ± 0.6 kcal/mol